Ring opening: 9 computed examples (gas phase, no zero-point energy; machine-learned potential, ±0.6 kcal/mol)

reaction energy, barrier in kcal/mol
C[C@H]1S[C@@]1(N)F>>C/C=[S+]\[C-](N)F  47.9  54.3
CC1CNC2=C1OC2>>C=C1NCC(C)C1=O  -56.7  24.4
CC#CC1=CCON1>>C=C/C(C#CC)=[NH+]\[O-]  -1.0  30.3
C/N=C/C1(C(C)=O)OC=C1F>>C/N=C/C(C(C)=O)=C(/F)C=O  -31.5  27.3
CCC1(SC)C=CN=NC1>>C=N/N=C\C=C(\CC)SC  5.6  45.4
COC1=C(C)[C@H](S)[C@H]1C>>C/C=C(OC)/C(C)=C/S  -4.4  31.9
CC1(O)C(Cl)=C1Br>>C/C(O)=C(\Br)[C]Cl  1.5  21.0
C[C@]1(N2N[C@@H]2N)NCO1>>CC1([N-]NC=[NH2+])NCO1  -4.8  46.1
ClC1=C2OC2NCO1>>[O-]C1=C(Cl)OC[NH+]=C1  -31.8  2.3